Computed reactant, transition state and product (electronic energies, gas phase; from a machine-learned potential, ±0.7 kcal/mol)

COC([SiH3])(CCC(=O)O)OC → CO[SiH2]C(CCC(=O)O)OC

25
reactant, positions in Å
C 0.629 0.136 -0.338
O 1.820 0.132 0.426
C 2.857 0.966 -0.062
O 0.041 1.426 -0.367
C -0.313 1.964 0.903
C -0.249 -0.889 0.379
Si 0.893 -0.265 -2.196
C -1.671 -0.975 -0.181
C -2.561 -1.723 0.766
O -2.961 -2.848 0.625
O -2.862 -0.981 1.858
H 3.331 0.534 -0.946
H 3.592 1.036 0.733
H 2.484 1.961 -0.307
H -1.189 1.467 1.322
H -0.544 3.011 0.732
H 0.516 1.882 1.606
H 0.242 -1.860 0.320
H -0.276 -0.614 1.434
H -0.418 -0.344 -2.864
H 1.581 -1.567 -2.297
H 1.699 0.784 -2.841
H -1.694 -1.498 -1.132
H -2.069 0.030 -0.323
H -3.407 -1.543 2.423

25
transition state, 42.3 kcal/mol above the reactant
C 0.183 0.294 -0.460
O 2.503 -0.169 -0.655
C 3.309 0.974 -0.547
O -0.064 1.556 -0.368
C -0.914 2.153 0.640
C -0.377 -0.666 0.541
Si 1.260 -0.342 -1.902
C -1.798 -1.082 0.113
C -2.424 -1.934 1.182
O -2.650 -3.109 1.106
O -2.696 -1.204 2.289
H 3.516 1.414 -1.528
H 4.259 0.705 -0.084
H 2.838 1.747 0.073
H -1.918 2.215 0.228
H -0.514 3.146 0.801
H -0.914 1.587 1.563
H 0.270 -1.539 0.551
H -0.395 -0.248 1.546
H -0.094 -0.363 -2.691
H 1.417 -1.814 -1.933
H 1.935 0.562 -2.873
H -1.758 -1.649 -0.812
H -2.427 -0.204 -0.039
H -3.072 -1.817 2.934

25
product, -30.8 kcal/mol relative to the reactant
C -0.022 0.156 -0.969
O 2.823 -0.348 -0.595
C 3.328 0.846 -0.017
O 0.132 1.533 -0.623
C -1.066 2.173 -0.239
C -0.421 -0.727 0.223
Si 1.634 -0.348 -1.713
C -1.921 -1.045 0.294
C -2.214 -1.881 1.506
O -2.325 -3.078 1.528
O -2.296 -1.124 2.624
H 3.592 1.573 -0.788
H 4.220 0.590 0.549
H 2.592 1.296 0.648
H -1.848 2.017 -0.989
H -0.849 3.235 -0.165
H -1.425 1.817 0.729
H 0.119 -1.677 0.188
H -0.100 -0.222 1.136
H -0.791 0.069 -1.754
H 1.518 -1.735 -2.195
H 1.952 0.582 -2.818
H -2.221 -1.615 -0.582
H -2.506 -0.129 0.341
H -2.433 -1.738 3.356

Changing bonds at start, saddle and product (Å; atoms numbered as listed): C1-O2 1.41, 2.37, 2.91; Si7-H20 1.47, 1.57, 2.46; C1-H20 2.78, 2.34, 1.10; O2-Si7 2.81, 1.77, 1.63


C=NSCC(F)Br → C=N.FC(Br)C=S

12
reactant, positions in Å
C 1.475 -2.343 0.100
N 1.199 -1.100 0.005
S 0.084 -0.475 1.121
C -0.074 1.168 0.418
C -1.329 1.398 -0.389
F -2.426 1.218 0.400
Br -1.462 0.213 -1.914
H 2.203 -2.742 -0.594
H 1.026 -3.017 0.827
H 0.809 1.338 -0.195
H -0.084 1.882 1.243
H -1.365 2.404 -0.797

12
transition state, 51.0 kcal/mol above the reactant
C 1.598 -2.034 -0.145
N 1.062 -0.929 0.200
S -0.185 -0.516 1.338
C -0.205 1.061 0.580
C -1.385 1.391 -0.249
F -2.579 1.449 0.441
Br -1.665 0.096 -1.698
H 2.332 -2.021 -0.937
H 1.323 -2.961 0.341
H 0.982 0.197 -0.160
H 0.037 1.869 1.267
H -1.258 2.344 -0.754

12
product, 17.0 kcal/mol relative to the reactant
C 2.774 -1.588 -0.764
N 2.992 -0.397 -0.374
S -0.132 -0.124 0.654
C -1.515 0.541 1.138
C -2.438 1.252 0.204
F -2.836 2.436 0.740
Br -4.007 0.125 -0.043
H 3.351 -2.098 -1.536
H 1.960 -2.144 -0.306
H 3.777 0.005 -0.883
H -1.857 0.518 2.170
H -2.009 1.414 -0.777

Bond lengths, start to saddle to product (Å; atoms in order): N2-S3 1.70, 1.74, 3.30; C4-H10 1.09, 1.64, 5.69; N2-H10 2.48, 1.18, 1.02


CC(=O)N(S)/C(C)=C(/N)Cl → CC(=O)N(S)C(C)=C=N.Cl (loss of hydrogen chloride)

19
reactant, positions in Å
C 0.763 -0.364 -2.836
C 0.766 0.110 -1.409
O 1.715 0.671 -0.902
N -0.382 -0.113 -0.656
S -1.800 -0.792 -1.283
C -0.371 0.302 0.709
C -0.736 1.721 0.991
C 0.007 -0.562 1.656
N 0.149 -0.240 3.006
Cl 0.354 -2.216 1.246
H 0.560 -1.432 -2.892
H -0.006 0.144 -3.414
H 1.741 -0.146 -3.252
H -1.620 -2.052 -0.845
H -0.899 1.878 2.055
H 0.054 2.389 0.647
H -1.653 1.976 0.457
H 0.836 0.483 3.160
H 0.356 -1.045 3.575

19
transition state, 35.5 kcal/mol above the reactant
C 1.103 -0.637 -2.410
C 0.932 0.080 -1.109
O 1.860 0.443 -0.418
N -0.392 0.361 -0.708
S -1.727 -0.494 -1.364
C -0.570 0.756 0.642
C -1.602 1.774 0.992
C 0.140 0.105 1.524
N 0.969 -0.232 2.413
Cl -0.016 -2.477 0.806
H 0.863 -1.688 -2.250
H 0.441 -0.252 -3.180
H 2.143 -0.541 -2.706
H -1.464 -1.639 -0.667
H -1.675 1.906 2.068
H -1.337 2.723 0.526
H -2.568 1.451 0.606
H 1.846 0.266 2.499
H 0.887 -1.192 2.749

19
product, 19.8 kcal/mol relative to the reactant
C 1.121 -0.388 -2.498
C 0.968 0.233 -1.136
O 1.903 0.696 -0.520
N -0.324 0.266 -0.596
S -1.623 -0.585 -1.286
C -0.524 0.777 0.728
C -1.547 1.847 0.932
C 0.260 0.307 1.668
N 0.944 -0.262 2.517
Cl -0.147 -3.159 1.540
H 0.948 -1.461 -2.443
H 0.411 0.021 -3.211
H 2.138 -0.199 -2.823
H -1.460 -1.749 -0.630
H -1.637 2.092 1.988
H -1.266 2.746 0.384
H -2.520 1.513 0.571
H 1.864 0.152 2.658
H 0.328 -2.135 2.173

Bond lengths, start to saddle to product (Å; atoms in order): C8-Cl10 1.74, 2.69, 3.49; N9-H19 1.01, 1.02, 2.00; Cl10-H19 2.61, 2.50, 1.29